Computed reactions, easiest found (electronic energies, gas phase; reactants and products apart; ±2 kJ/mol)

# C#Cc1ccc[nH]1.O

| product | barrier (kJ/mol) | reaction energy (kJ/mol) | kind |
|---|---|---|---|
| C=C=C1C=CC=N1.O | 174 | 52 |  |
| O/C=C/c1ccc[nH]1 | 219 | -112 | addition |
| C=C(O)c1ccc[nH]1 | 223 | -128 | addition |
| OC=C=C1CC=CN1 | 252 | 44 | addition |
| C#CC1=CCC(O)N1 | 253 | 31 | addition |

# N#Cc1ccc[nH]1.O

| product | barrier (kJ/mol) | reaction energy (kJ/mol) | kind |
|---|---|---|---|
| N=C(O)c1ccc[nH]1 | 224 | -42 | addition |
| N#CC1(O)CC=CN1 | 276 | 56 | addition |
| N#C[C@H]1C=C[C@H](O)N1 | 277 | 61 | addition |
| N#C[C@H]1NC=C[C@@H]1O | 284 | 62 | addition |